[R]CC(N)=S ([1,3] hydrogen shift): calculated barriers against R (gas phase, no zero-point energy; closed-shell steps only; lowest routes found; from a machine-learned potential)

R = dihydroxyboryl: NC(=S)CB(O)O → [NH2+]=C(S)C=[B-](O)O

| R | barrier (kcal/mol) | reaction energy (kcal/mol) |
|---|---|---|
| formyl | 46.0 ± 0.4 | 4.9 ± 0.4 |
| acetyl | 47.4 ± 0.5 | 7.0 ± 0.5 |
| carboxy | 48.0 ± 0.5 | 7.2 ± 0.5 |
| methoxycarbonyl | 49.0 ± 0.6 | 8.1 ± 0.6 |
| carbamoyl | 49.7 ± 0.5 | 9.8 ± 0.5 |
| cyano | 50.9 ± 0.4 | 9.5 ± 0.4 |
| ethynyl | 52.7 ± 0.4 | 10.5 ± 0.4 |
| 4-pyridyl | 53.1 ± 0.7 | 12.6 ± 0.7 |
| propynyl | 53.4 ± 0.5 | 11.0 ± 0.5 |
| dihydroxyboryl | 53.6 ± 0.5 | 13.7 ± 0.5 |
| 2-furyl | 54.1 ± 0.6 | 10.9 ± 0.6 |
| bromo | 54.3 ± 0.3 | 15.2 ± 0.3 |
| methylsulfonyl | 54.3 ± 0.6 | 13.8 ± 0.6 |
| methylthio | 54.3 ± 0.4 | 14.9 ± 0.4 |
| chloromethyl | 54.4 ± 0.4 | 15.9 ± 0.4 |
| vinyl | 54.5 ± 0.4 | 11.9 ± 0.4 |
| methylsulfinyl | 54.9 ± 0.5 | 16.4 ± 0.5 |
| chloro | 55.0 ± 0.4 | 14.8 ± 0.3 |
| dimethylphosphino | 55.8 ± 0.5 | 14.1 ± 0.5 |
| 2-hydroxyethyl | 56.6 ± 0.5 | 17.1 ± 0.5 |
| hydroxymethyl | 57.0 ± 0.4 | 18.2 ± 0.4 |
| oxiranyl | 57.5 ± 0.5 | 16.1 ± 0.5 |
| cyclopropyl | 57.6 ± 0.5 | 16.7 ± 0.5 |
| dimethylamino | 57.7 ± 0.5 | 16.8 ± 0.5 |
| hydroxy | 57.9 ± 0.4 | 13.7 ± 0.4 |
| acetoxy | 58.0 ± 0.6 | 16.2 ± 0.6 |
| methyl | 58.3 ± 0.3 | 16.0 ± 0.3 |
| H | 59.1 ± 0.3 | 16.8 ± 0.3 |
| fluoro | 59.2 ± 0.4 | 17.8 ± 0.3 |
| methoxy | 59.4 ± 0.4 | 16.2 ± 0.4 |
| ethyl | 59.4 ± 0.4 | 16.3 ± 0.4 |
| fluoromethyl | 59.5 ± 0.4 | 17.6 ± 0.4 |